Computed reactions, easiest found (electronic energies, gas phase; relative to separate molecules; ±4 kJ/mol)

Reactions of C#COC#CC.C=C(O)CN=O
- C#CO/C(=C\C)CC(=O)CN=O: barrier 98 kJ/mol; ΔE = -254 kJ/mol  (addition)
- C=C(O)/C=N\O/C=C/OC#CC: barrier 130 kJ/mol; ΔE = -251 kJ/mol  (addition)
- C#CO/C=C(\C)O/N=C\C(=C)O: barrier 133 kJ/mol; ΔE = -256 kJ/mol  (addition)